Lowest calculated barriers found (gas phase, electronic energies; products in contact)

reaction, reaction energy, barrier (kcal/mol)
CSCC(=O)C[O-] >> [CH2-]SCC(=O)CO  8 ± 1  8 ± 1
CSCC(=O)C[O-] >> CS/C=C(\[O-])CO  -15 ± 1  14 ± 1
CSCC(=O)C[O-] >> C[S-].O=C1COC1  17 ± 1  34 ± 1
CSCC(=O)C[O-] >> C=C([O-])COSC  16 ± 1  40 ± 1
CSCC(=O)C[O-] >> C=C=O.C=O.C[S-]  18 ± 1  45 ± 1
CSCC(=O)C[O-] >> CSC/C([O-])=C\O  1 ± 1  46 ± 1
CSCC(=O)C[O-] >> COCC(=O)C[S-]  -11 ± 1  54 ± 1
CSCC(=O)C[O-] >> O=C1CO1.[CH2-]SC  52 ± 1  57 ± 1
CC[C@H]1[C@H](N)S[C@]1(Br)[SiH2]Cl >> CC[C@@H](C=N)[C@@](S)(Br)[SiH2]Cl  5 ± 1  39 ± 1
CC[C@H]1[C@H](N)S[C@]1(Br)[SiH2]Cl >> CC[C@H]1[C@H](N)S[SiH2][C@@]1(Cl)Br  11 ± 1  50 ± 1
CC[C@H]1[C@H](N)S[C@]1(Br)[SiH2]Cl >> CC[C@@H]1[C@H](Br)[Si@H](Cl)S[C@H]1N  -36 ± 1  59 ± 1
FC1=C2SN2S1 >> FC1=[S+]N=C1[S-]  -28 ± 2  6 ± 2
FC1=C2SN2S1 >> FC(=S)C1=NS1  -49 ± 1  6 ± 2